Loss of dimethylamine: 5 computed examples (electronic energies, gas phase; products apart; closed-shell steps only; from a machine-learned potential, ±0.8 kcal/mol)

(reaction energy; kcal/mol)
CN(C)C1C=CCC1 → C1=CCC=C1.CNC: 15.3
CN(C)C1CCC=C1S(C)(=O)=O → CNC.CS(=O)(=O)C1=CCC=C1: 19.0
CN(C)C1CCC=C1OC(F)(F)F → CNC.FC(F)(F)OC1=CCC=C1: 16.6
CN(C)C(C)(N)OC=N → C=C(N)OC=N.CNC: 25.3
CN(C)C1CCC=C1C(=O)O → CNC.O=C(O)C1=CCC=C1: 15.4